Lowest calculated barriers found (gas phase, electronic energies; relative to separate molecules; from a machine-learned potential)

BC/C=N\CC.COC(C)N=O

| product | barrier (kJ/mol) | reaction energy (kJ/mol) | kind |
|---|---|---|---|
| CC[NH+]1[BH2-]CC1O/N=C(/C)OC | 91 ± 4 | -218 ± 4 |  |
| BCC(NCC)O/N=C(/C)OC | 92 ± 4 | -149 ± 4 | addition |

CC[C@H]1C[C@@H]2O[C@H]12

| product | barrier (kJ/mol) | reaction energy (kJ/mol) | kind |
|---|---|---|---|
| CC[C@H]1C[C@H]1C=O | 202 ± 1 | -102 ± 1 |  |
| CCC1=CC(O)C1 | 276 ± 1 | -55 ± 1 |  |

Cc1cncs1.N=C=C=CCN

| product | barrier (kJ/mol) | reaction energy (kJ/mol) | kind |
|---|---|---|---|
| CC1(/C(C#N)=C/CN)CN=CS1 | 105 ± 4 | -187 ± 4 | addition |
| C[C@H]1SC=N[C@@H]1C(=C=N)/C=C/N | 159 ± 4 | -103 ± 4 | addition |